Lowest calculated barriers found (electronic energies, gas phase; reactants and products apart)

From C/C=N/C(C)(N)OCN

| product | reaction energy (kJ/mol) | barrier (kJ/mol) |
|---|---|---|
| C/C=N/C(C)=N.NCO | 51 ± 3 | 194 ± 3 |
| C/C(N)=N\C(C)OCN | -21 ± 3 | 199 ± 3 |
| C/C=N/C(C)(N)O.C=N | 63 ± 3 | 243 ± 3 |
| C=C(N)/N=C/C.NCO | 75 ± 3 | 260 ± 3 |
| C=CNC(C)(N)OCN | 30 ± 3 | 297 ± 3 |

---

From C=NC1=C(Br)C1.N#CN1NC(=O)S1

| product | reaction energy (kJ/mol) | barrier (kJ/mol) |
|---|---|---|
| C=NC1([N+]2(C#N)N=C([O-])S2)CC1Br | -90 ± 4 | 72 ± 4 |
| N#CN1N[C@@]2(OCN=C3C[C@@]32Br)S1 | -50 ± 4 | 128 ± 4 |
| C=NC1=CC1(Br)/N=C/N1NC(=O)S1 | -110 ± 4 | 141 ± 4 |
| N#CN1N[C@@]2(CN=C3C[C@@]3(Br)O2)S1 | -37 ± 4 | 188 ± 4 |

---

From CCC[C@@]1(CC)C[C@H](O)S1

| product | reaction energy (kJ/mol) | barrier (kJ/mol) |
|---|---|---|
| CCCC(S)(CC)CC=O | -5 ± 3 | 184 ± 3 |
| C=C(CC)CCC.OC=S | 68 ± 3 | 208 ± 9 |
| C=CO.CCCC(=S)CC | 100 ± 3 | 233 ± 3 |
| CCCC(C)(CC)SC=O | -29 ± 3 | 359 ± 3 |

---

From BCC(C)/C=C/CNO

| product | reaction energy (kJ/mol) | barrier (kJ/mol) |
|---|---|---|
| C[C@@H]1CB[C@@H](CNO)C1 | -103 ± 3 | 62 ± 3 |
| BCC(C)/C=C/C=N.O | -119 ± 3 | 251 ± 3 |
| BC[C@@H](C)[C@H]1CCNO1 | -46 ± 3 | 298 ± 3 |
| BCC(C)/C=C/C[NH2+][O-] | 84 ± 3 | 308 ± 3 |